Isomers by computed energy, kcal/mol (gas phase, no zero-point energy; best shapes found; ±0.5 kcal/mol)

C=NC1CCSC1=C  0
C1C[C@@H]2N3CC[C@@]23S1  17
C=CC(N=C)C(C)=S  17

---

CC(=N)NCCO  0
C/C(N)=N/CCO  1
CC1(N)NCCO1  2
C/C(N)=N\CCO  3
CC(=N)OCCN  4
C=C(N)NCCO  16
C=C(N)OCCN  17